Lowest calculated barriers found (electronic energies, gas phase; reactants and products apart; machine-learned potential, ±0.8 kcal/mol)

Cl.c1c[nH]c(-c2cccs2)c1

| product | barrier (kcal/mol) | reaction energy (kcal/mol) |
|---|---|---|
| C1=CC(c2cccs2)=NC1.Cl | 17.3 | 11.9 |
| ClC1(c2cccs2)CC=CN1 | 23.4 | 6.2 |
| ClC1C=C(c2ccc[nH]2)SC1 | 27.5 | -0.5 |
| Cl[C@@H]1C=C[C@@H](c2cccs2)N1 | 29.2 | 8.2 |
| Cl[C@@H]1C=CN[C@H]1c1cccs1 | 32.3 | 8.4 |

* * *

O=N[C@@]1(C=S)CO[C@H](O)C1

| product | barrier (kcal/mol) | reaction energy (kcal/mol) |
|---|---|---|
| O=CCC(C=S)(CO)N=O | 48.0 | 9.8 |
| CC(C=S)(COC=O)N=O | 83.4 | -3.7 |